Calculated reaction energies (gas phase, no zero-point energy; relative to separate molecules; products apart, ions in contact; closed-shell steps only; from a machine-learned potential)

CCCC[O:1][CH2:2][NH2:3]>>CCCC[OH:1].[CH2:2]=[NH:3]
broken O1–C2, N3–H4; formed O1–H4
ΔE 19.6 ± 0.5 kcal/mol

CCC[CH2:1][O:2][CH2:3]N>>CCC[CH:1]=[O:2].N[CH3:3]
broken C1–H4, O2–C3; formed C3–H4
ΔE 9.8 ± 0.5 kcal/mol

CCC[CH2:1][O:2][CH2:3][NH2:4]>>CCC[CH:1]=[O:2].[CH2:3]=[NH:4].[H:5][H:6]
broken C1–H5, O2–C3, N4–H6; formed H5–H6
ΔE 43.0 ± 0.5 kcal/mol

CC[CH2:1][CH2:2][O:3]CN>>CC[CH:1]=[CH2:2].NC[OH:3]
broken C1–H4, C2–O3; formed O3–H4
ΔE 16.2 ± 0.5 kcal/mol

CCC[CH2:1][O:2][CH2:3][NH2:4]>>CCC[CH2:1][NH2:4].[O:2]=[CH2:3]
broken C1–O2, C3–N4; formed C1–N4
ΔE 16.7 ± 0.5 kcal/mol

NC[O:3][CH2:2]CC[CH3:1]>>C1C[CH2:2][CH2:1]1.NC[OH:3]
broken C1–H4, C2–O3; formed C1–C2, O3–H4
ΔE 21.8 ± 0.5 kcal/mol

* * *

C[C@@H]1[CH2:1]N=N[C@@:2]1(C(=O)Cl)[N:3]=O>>CC1[CH:1]=NN=[C:2]1C(=O)Cl.O=[NH:3]
broken C1–H4, C2–N3; formed N3–H4
ΔE 14.1 ± 0.8 kcal/mol

C[C@H]1[C@@](N=O)([C:3](Cl)=[O:4])[N:2]=N[CH2:1]1>>C[C@H]1[C@]2(N=O)[N:2](N=[CH:1]1)[C@:3]2(Cl)[OH:4]
broken C1–H5; formed N2–C3, O4–H5
ΔE 24.1 ± 0.8 kcal/mol

C[C@@H]1[CH2:1]N=N[C@:2]1(N=O)[C:3](=O)Cl>>CC1[CH:1]=NN=[C:2]1N=O.O=[CH:3]Cl
broken C1–H4, C2–C3; formed C3–H4
ΔE 16.6 ± 2.1 kcal/mol

* * *

CP(C)C/[C:1](Cl)=[O+]/CO[CH3:2]>>CP(C)C[CH:1](Cl)OC[O+]=[CH2:2]
broken C2–H3; formed C1–H3
ΔE 17.4 ± 0.7 kcal/mol

C[P:2](C)[CH2:1]/C(Cl)=[O+]/C[O:3]C>>C[P:2](C)[O+:3](C)COC(Cl)=[CH2:1]
broken C1–P2; formed P2–O3
ΔE 10.4 ± 0.7 kcal/mol

CP(C)C/C(Cl)=[O+:1]/[CH2:2][O:3][CH3:4]>>CP(C)C/C(Cl)=[O+:1]/[CH3:4].[CH2:2]=[O:3]
broken O1–C2, O3–C4; formed O1–C4
ΔE 5.0 ± 0.7 kcal/mol

CP(C)C/C(Cl)=[O+:1]/[CH2:2][O:3][CH3:4]>>CP(C)C/C(Cl)=[O+:1]\[CH3:4].[CH2:2]=[O:3]
broken O1–C2, O3–C4; formed O1–C4
ΔE 7.8 ± 0.7 kcal/mol

CP(C)C/[C:1](=[O+:2]/[CH2:4][O:5][CH3:6])[Cl:3]>>CP(C)C[C:1]#[O+:2].[CH2:4]=[O:5].[Cl:3][CH3:6]
broken C1–Cl3, O2–C4, O5–C6; formed Cl3–C6
ΔE 8.2 ± 0.7 kcal/mol

* * *

CC1C[C:3]1=[NH:4].COC([SH:1])=[C:2]=O>>COC(=[S:1])[C:2](=O)[C@@:3]1([NH2:4])C[C@H]1C
broken S1–H5; formed C2–C3, H5–N4
ΔE -59.4 ± 0.8 kcal/mol

CC1C[C:2]1=[NH:3].COC(=C=O)[SH:1]>>COC(=C=O)[S:1][C@@:2]1([NH2:3])C[C@H]1C
broken S1–H4; formed S1–C2, H4–N3
ΔE -32.2 ± 0.8 kcal/mol

CC1C[C:2]1=[NH:3].COC(=C=O)[SH:1]>>COC(=C=O)[S:1][NH:3][C@H:2]1C[C@H]1C
broken S1–H4; formed S1–N3, H4–C2
ΔE -24.5 ± 0.8 kcal/mol

* * *

NN1CO[CH:3]1S.S/C(C=[CH2:1])=[CH:2]/S>>NN1CO[C:3]1(S)[CH2:1]/C=C(/S)[CH2:2]S
broken C3–H4; formed C1–C3, C2–H4
ΔE -24.6 ± 0.8 kcal/mol

* * *

C1CC(=[O:4])[O:3][CH:2]([CH3:1])S1>>C(CC(=[O:3])[OH:4])S[CH:2]=[CH2:1]
broken C1–H5, C2–O3; formed O4–H5
ΔE 6.8 ± 0.6 kcal/mol

C[CH:1]1SCC[C:3](=O)[O:2]1>>C[C:1](SCC[CH:3]=O)=[O:2]
broken C1–H4, O2–C3; formed C3–H4
ΔE 6.4 ± 0.6 kcal/mol

CC1OC(=[O:1])[CH2:2]CS1>>CC1OC([OH:1])=[CH:2]CS1
broken C2–H3; formed O1–H3
ΔE 16.6 ± 0.6 kcal/mol

O=C1CC[S:3][CH:2]([CH3:1])O1>>O=C(CC[SH:3])O[CH:2]=[CH2:1]
broken C1–H4, C2–S3; formed S3–H4
ΔE 15.5 ± 0.6 kcal/mol

C[CH:1]1OC(=O)C[CH2:2][S:3]1>>C[CH2:1]OC(=O)C[CH:2]=[S:3]
broken C1–S3, C2–H4; formed C1–H4
ΔE 13.3 ± 0.6 kcal/mol